Computed activation energies (gas phase, no zero-point energy; closed-shell steps only; ±2 kJ/mol)

O=C(O)C(S)SCO
- OCSC1SC1(O)O: barrier 167 kJ/mol
- O=C(O)C=S.OCS: barrier 167 kJ/mol
- OC1(O)OCSC1S: barrier 200 kJ/mol
- O.O=C1SC1SCO: barrier 212 kJ/mol
- O.O=C1OCSC1S: barrier 213 kJ/mol
- OC(O)=CS.OC=S: barrier 222 kJ/mol
- C=O.O=C(O)C(S)S: barrier 238 kJ/mol
- OCSC=S.O[C]O: barrier 262 kJ/mol
- OCSC(S)=C(O)O: barrier 295 kJ/mol

CCC(N)(O)C#CN
- CCC(=O)C#CN.N: barrier 168 kJ/mol
- CCC([NH3+])(O)C#C[NH-]: barrier 186 kJ/mol
- CCC1(O)[C-]=C(N)[NH2+]1: barrier 197 kJ/mol
- CCC(=N)C#CN.O: barrier 199 kJ/mol
- C#CN.CCC(N)=O: barrier 223 kJ/mol
- CCC(N)=C=C=N.O: barrier 223 kJ/mol
- C#CN.CCC(=N)O: barrier 302 kJ/mol
- CCC(N)(O)C=C=N: barrier 311 kJ/mol

C/N=C\[C@H](O)[C@@H](C)BN
- C=N/C=C/C(C)BN.O: barrier 278 kJ/mol
- C=NC.CC(BN)C=O: barrier 367 kJ/mol
- C/N=C\C=O.CCBN: barrier 373 kJ/mol